Isomers by computed energy, kJ/mol (gas phase, no zero-point energy; best shapes found; ±2 kJ/mol)

| isomer | energy |
|---|---|
| C=CC(N)SCC | 0 |
| CCS[C@H]1N[C@@H]1C | 31 |
| C=[C-]C([NH3+])SCC | 290 |

| isomer | energy |
|---|---|
| CSC=C=C(C)CF | 0 |
| C=[S+][CH-]/C=C(\C)CF | 68 |
| CSC(F)C1=C(C)C1 | 79 |

| isomer | energy |
|---|---|
| CC1=NC[C@@H]2OC[C@H]1O2 | 0 |
| C=N/C(C)=C\COC=O | 24 |
| C=N/C(C)=C\OCC=O | 122 |
| C=N[C@]1(C)[C@@H]2OC[C@H]1O2 | 147 |

| isomer | energy |
|---|---|
| C1=CC2CCCC2=C[CH+]1 | 0 |
| CC[CH+]c1ccccc1 | 1 |
| CC1CC12C=C[CH+]C=C2 | 23 |
| C[CH+]Cc1ccccc1 | 96 |
| C=C1[CH+]C=C[C@H]2[C@H](C)[C@@H]12 | 97 |
| C=C1C=CCC=C[C+]1C | 124 |
| [CH2+][C@]12CC=C[C@@H]3C[C@H]1[C@@H]32 | 237 |

| isomer | energy |
|---|---|
| CC1=COC(N)SS1 | 0 |
| C[C@H]1S[C@H]2O[C@@H]1NS2 | 27 |
| C/C(=C/SN)SC=O | 39 |
| CC1=COC(SN)S1 | 52 |

| isomer | energy |
|---|---|
| CC1=C(S)C(=N)C1 | 0 |
| C=C1CC(N)=C1S | 13 |
| C=C(C)C(S)=C=N | 23 |
| CC1=C([S-])C(=[NH2+])C1 | 38 |
| CC1(C=S)CC1=N | 74 |